[1,3] hydrogen shift: 15 computed examples (gas phase, electronic energies; closed-shell steps only)

(barrier, reaction energy; kcal/mol)
O=C(O)CCC(=O)C(O)CCl | O=C(O)C/C=C(/O)C(O)CCl | 72.9 ± 0.8 | +13.3 ± 0.8
CSCC(=O)C(O)CN | CSC/C(O)=C(\O)CN | 74.4 ± 0.6 | +7.0 ± 0.6
O=C(C[N+](=O)[O-])C(O)C(F)F | O=C(/C=[N+](\[O-])O)C(O)C(F)F | 60.7 ± 0.8 | +9.1 ± 0.8
O=C(CO)C[SiH3] | OC/C(O)=C/[SiH3] | 63.6 ± 0.4 | +11.0 ± 0.4
CC(=O)C(O)C(=O)CS | C=C(O)C(O)C(=O)CS | 71.5 ± 0.7 | +13.4 ± 0.6
CN1CC(O)C=N1 | C[N+]1=NCC([O-])C1 | 60.0 ± 0.5 | +46.4 ± 0.5
CC(=O)CCC(=O)C(O)C(C)=O | CC(=O)C(O)C(=O)C/C=C(/C)O | 77.0 ± 0.5 | +14.5 ± 0.5
COC(O)C(=O)CO | COC(O)/C(O)=C\O | 78.2 ± 0.3 | +10.0 ± 0.3
C=C(C)[C@H](O)C(=O)[C@H](C)F | C=C(C)C(O)/C(O)=C(/C)F | 74.0 ± 0.7 | +13.1 ± 0.7
NCSC(=S)PN | NCS/C(S)=P\N | 40.4 ± 0.6 | +5.4 ± 0.5
O=C1C2=C(O)SCC1CSC2 | OC1=C2CSCC(=C2O)CS1 | 76.6 ± 0.8 | +49.3 ± 0.8
C[Si](C)(C)C(O)C(=O)CC(F)F | C[Si](C)(C)C(O)/C(O)=C/C(F)F | 70.1 ± 0.8 | +14.0 ± 0.8
CC(=O)CCC(=O)CO | CC(=O)CC/C(O)=C\O | 76.5 ± 0.4 | +13.1 ± 0.4
C[C@H]1[C@H]2CC[C@@H]1C(=O)S2 | C[C@@H]1C2=C(O)S[C@@H]1CC2 | 81.1 ± 0.7 | +60.6 ± 0.7
O=C(CC1CC1)C(O)[N+](=O)[O-] | O=C(CC1CC1)/C(O)=[N+](/[O-])O | 60.2 ± 0.8 | +4.6 ± 0.8